Computed activation energies (gas phase, no zero-point energy; relative to separate molecules; machine-learned potential)

C=C/C=C(/C(C)=O)C(=O)C(=C)C

| product | barrier (kJ/mol) | kind |
|---|---|---|
| C=C(C)C1=C(C(C)=O)C=CCO1 | 121 ± 2 | ring closure (ring of 6) |
| CC(=O)[C@]12C=CCC[C@@]1(C)C2=O | 208 ± 9 |  |
| CC(=O)C1=CC2CCC(C)=C1O2 | 254 ± 2 |  |


NN=C=C(N)O.S=C(Cl)C1CC1

| product | barrier (kJ/mol) | kind |
|---|---|---|
| N=C(O)/C(=N\N)C(S)(Cl)C1CC1 | 32 ± 4 | addition |
| N/N=C(\CC/C=C(\S)Cl)C(N)=O | 122 ± 4 |  |
| NN=C=C(N)OC(S)(Cl)C1CC1 | 144 ± 4 | addition |